Computed barriers for different R in [R]C=C with 1,3-butadiene ([4+2] cycloaddition) (gas phase, no zero-point energy; relative to separate molecules; lowest routes found; machine-learned potential, ±1.7 kJ/mol)

R = acetyl: C=CC(C)=O.C=CC=C → CC(=O)C1CC=CCC1

| R | barrier (kJ/mol) | reaction energy (kJ/mol) |
|---|---|---|
| acetyl | 69 | -178 |
| methoxycarbonyl | 74 | -181 |
| dihydroxyboryl | 88 | -174 |
| oxiranyl | 95 | -184 |
| methylsulfinyl | 96 | -191 |